Loss of methylamine: 6 computed examples (gas phase, no zero-point energy; products apart; closed-shell steps only; ±0.6 kcal/mol)

(barrier, reaction energy; kcal/mol)
CNC/C(=C\O)C(N)O → C=C(C=O)C(N)O.CN: 29, +11
CCOCCCNC → C=CCOCC.CN: 69, +20
CNC1(O)CON1 → CN.O=C1CON1: 41, +7
CC/C(CNC)=C(/C)O → C=C(O)C(=C)CC.CN: 51, +16
CN[C@H](O)[C@@H](C)[SiH3] → CC([SiH3])C=O.CN: 38, +12
CCN(O)C(O)(CF)NC → CCN(O)C(=O)CF.CN: 36, +2